Calculated relative energies of isomers, kJ/mol (electronic energies, gas phase; best shapes found; machine-learned potential)

isomer,energy
OB(O)OC1=CCCC1Cl,0
O=C1C[C@@H](Cl)C[C@H]1B(O)O,40 ± 3
O=C1[C@@H](Cl)CC[C@H]1B(O)O,50 ± 3
O=C1OB(O)CCCC1Cl,64 ± 3
OB(O)C1=C(O)C(Cl)CC1,67 ± 3
OB(O)C1CCC(Cl)=C1O,93 ± 3

isomer,energy
FC/C=C/N=C=S,0
FC/C=N/C=C=S,113 ± 2
FCC1=NC1C=S,165 ± 2
FC[C@@H]1[C@@H]2C(=S)N12,203 ± 2

isomer,energy
N=CCC(C=O)CCl,0
N=CC/C(=C\Cl)CO,35 ± 2
N=CC[C@@H]1CO[C@H]1Cl,69 ± 2

isomer,energy
O=C1CCCC1S,0
OC1=C(S)CCC1,26 ± 2
O[C@@]12CCC[C@@H]1S2,32 ± 2
OC1=CCCC1S,39 ± 2
CCCC1SC1=O,74 ± 2
CCCC(=O)C=S,76 ± 2
O=CCCCC=S,91 ± 2
O=C=CCCCS,98 ± 2
O=C[C@@H]1CC[C@H]1S,107 ± 2
C=CC(S)C(=C)O,125 ± 2

isomer,energy
S=Cc1ccc(Cl)cc1,0
S=C=C1C=CC(Cl)=CC1,147 ± 3
S/C=C1\C=C=C(Cl)C=C1,287 ± 9
Cl[C@@]12C=CC3=CS[C@@H]1[C@H]32,316 ± 3

isomer,energy
CCC(C)(N)N(C)C(C)=O,0
C=C(O)N(C)C(C)(N)CC,99 ± 3
C=C([O-])[NH+](C)C(C)(N)CC,147 ± 3

isomer,energy
O=C1C[C@@H]2CC[C@@H](Br)[C@]2(O)C1,0
CC(=O)C[C@@H]1CC[C@@H](Br)C1=O,17 ± 3
C[C@]1(O)C[C@@H]2C[C@H]1[C@@H](Br)C2=O,29 ± 3
CC(=O)CC1CCC(Br)=C1O,52 ± 3
C[C@]1(O)CC2=C(O1)[C@H](Br)CC2,62 ± 3
C[C@@]1(O)C[C@@H]2CCC(Br)=C2O1,70 ± 3
CC(=O)CC(=C=O)CCCBr,116 ± 3

isomer,energy
CC1=CCOC2(CN1)CN2,0
CC#CCO/C(=C/N)CN,84 ± 3
CC#CCOC1(CN)CN1,129 ± 3

isomer,energy
CC1(CP)C=CCN1,0
C=CC/N=C(\C)CP,43 ± 2
C=C(CP)N1CC1C,100 ± 2

isomer,energy
CC(=O)OCCC=C=O,0
CC1(O)OCC=CC1=O,7 ± 2
C=C1OCCC(O)C1=O,36 ± 2
C[C@@]12OCC[C@@H](O1)C2=O,77 ± 2
CC1=C(O)C(CC=O)O1,149 ± 2
CC(=C=O)OCCC=O,150 ± 2